Ring opening, calculated (gas phase, no zero-point energy; from a machine-learned potential, ±2 kJ/mol)

reaction energy, barrier in kJ/mol
O=C1C2NCCN12>>[O-]C1=NCC[NH+]=C1  +4  21
ClC1=C2CN2C=C1>>C=C1N=CC=C1Cl  -185  23
CN(N)[C@@H]1C[C@@H]1C(=S)CN>>C/[N+](N)=C\C/C=C(\[S-])CN  +29  31
FC(=S)C1N=CS1>>FC(=S)/C=N\C=S  +1  87
CC(=S)C1=C/C(=N/[SiH3])C1>>C=C(C=C=N[SiH3])C(C)=S  -9  120
CC(=O)[C@@]1(C=O)N[C@H]1C>>C/C=[NH+]/C(=C/[O-])C(C)=O  -5  123
O=NC1=C=CN=CS1>>O=NC#C/C=N\C=S  +59  127
C=C1C=C[C@@H]1O[Si@H](C)C#CF>>C=C=C/C=C/O[SiH](C)C#CF  +6  137
ClCCC1C=CC1>>C=C/C=C/CCCl  -49  144
CC(=O)C1=C(F)CC1>>C=C(F)C(=C)C(C)=O  -22  150